[R]CC=N (loss of hydrogen): computed barriers for 5 substituents R (gas phase, no zero-point energy; closed-shell steps only; lowest routes found; ±0.5 kcal/mol)

R = fluoro: N=CCF → N=C=CF.[H][H]

barrier, kcal/mol
N=CCF → N=C=CF.[H][H]: 100
CC(C)(C)CC=N → CC(C)(C)C=C=N.[H][H]: 97
CC=N → C=C=N.[H][H]: 102
COCC=N → COC=C=N.[H][H]: 93
N=CCO → N=C=CO.[H][H]: 96